Calculated start, saddle point and product (gas phase, no zero-point energy; from a machine-learned potential, ±2 kJ/mol)

C/C=C(\O)C(N)(CO)N1CS1 → CCC(=O)C(N)(CO)N1CS1

Reactant (Å):
C 0.35 -1.79 2.33
C 0.45 -1.07 1.02
C -0.22 0.06 0.74
O -1.01 0.64 1.67
C -0.15 0.79 -0.60
N -0.53 2.18 -0.34
C 1.24 0.70 -1.23
O 2.22 1.26 -0.38
N -1.08 0.33 -1.65
C -1.33 -1.08 -1.76
S -2.71 -0.16 -1.10
H 1.33 -2.15 2.66
H -0.31 -2.65 2.26
H -0.05 -1.13 3.10
H 1.07 -1.50 0.25
H -1.31 1.47 1.26
H 0.29 2.69 -0.03
H -0.85 2.59 -1.21
H 1.24 1.28 -2.14
H 1.47 -0.34 -1.48
H 2.23 0.74 0.42
H -0.84 -1.74 -1.05
H -1.43 -1.44 -2.77

Transition state (Å), 182 kJ/mol above it:
C 0.70 -1.45 2.50
C 0.65 -0.91 1.10
C -0.41 -0.02 0.77
O -1.19 0.55 1.55
C -0.29 0.64 -0.65
N -0.50 2.08 -0.32
C 1.17 0.59 -1.15
O 1.94 1.04 -0.10
N -1.24 0.30 -1.69
C -1.36 -1.10 -1.97
S -2.81 -0.41 -1.18
H 1.68 -1.89 2.71
H -0.06 -2.22 2.68
H 0.52 -0.66 3.22
H 0.92 -1.61 0.30
H -1.16 2.08 0.48
H 0.44 2.36 0.00
H -0.82 2.60 -1.12
H 1.24 1.24 -2.04
H 1.40 -0.43 -1.48
H 1.50 0.07 0.75
H -0.78 -1.79 -1.36
H -1.46 -1.35 -3.01

Product (Å), at -25 kJ/mol:
C 0.42 -1.66 2.40
C 0.69 -0.97 1.08
C -0.30 0.13 0.80
O -1.09 0.51 1.64
C -0.28 0.85 -0.58
N -0.68 2.22 -0.33
C 1.12 0.89 -1.19
O 2.00 1.57 -0.34
N -1.16 0.27 -1.62
C -1.18 -1.15 -1.84
S -2.68 -0.51 -1.09
H 1.17 -2.43 2.58
H -0.56 -2.13 2.40
H 0.45 -0.95 3.22
H 0.70 -1.68 0.25
H -1.39 2.24 0.39
H 1.52 2.36 -0.06
H -1.06 2.61 -1.18
H 1.04 1.38 -2.17
H 1.51 -0.11 -1.34
H 1.67 -0.50 1.07
H -0.58 -1.79 -1.21
H -1.26 -1.45 -2.88

Changing bonds at start, saddle and product (Å; atoms numbered as listed): O4–H16 0.97, 1.87, 2.15; N6–H17 1.01, 1.04, 2.22; O8–H21 0.96, 1.36, 2.52; C2–H21 2.61, 1.35, 1.09; N6–H16 1.91, 1.03, 1.01; O8–H17 2.43, 2.00, 0.97


CC1(C)OC(=O)C1=C=O → CC(C)=C=C=O.O=C=O (retro-[2+2] cycloaddition)

Reactant (Å):
C -0.44 1.48 0.66
C -0.26 0.21 -0.14
C -1.49 -0.65 -0.21
O 0.21 0.54 -1.51
C 1.40 -0.12 -1.32
O 2.30 -0.25 -2.09
C 1.06 -0.52 0.05
C 1.66 -1.20 1.00
O 2.19 -1.80 1.84
H -0.68 1.24 1.69
H -1.26 2.06 0.24
H 0.46 2.08 0.63
H -1.31 -1.53 -0.83
H -2.32 -0.08 -0.63
H -1.77 -0.98 0.79

Transition state (Å), 156 kJ/mol above it:
C -0.47 1.60 0.36
C -0.27 0.13 0.18
C -1.47 -0.71 0.46
O 0.43 0.60 -1.88
C 1.52 0.21 -1.37
O 2.67 0.17 -1.72
C 1.01 -0.41 0.05
C 1.39 -1.62 0.41
O 1.85 -2.64 0.72
H -0.74 1.75 1.41
H -1.29 1.96 -0.25
H 0.43 2.16 0.14
H -1.34 -1.73 0.09
H -2.36 -0.27 0.02
H -1.62 -0.74 1.54

Product (Å), at -12 kJ/mol:
C -1.01 1.33 0.13
C -0.63 -0.11 0.30
C -1.70 -0.99 0.86
O 2.20 2.12 -1.24
C 2.81 1.15 -1.41
O 3.45 0.20 -1.60
C 0.60 -0.54 -0.03
C 1.29 -1.65 -0.03
O 2.08 -2.50 -0.13
H -1.32 1.75 1.09
H -1.87 1.41 -0.54
H -0.19 1.92 -0.27
H -1.36 -2.02 0.96
H -2.58 -0.96 0.22
H -2.01 -0.63 1.84

Bond lengths, start to saddle to product (Å; atoms in order): C2–O4 1.48, 2.23, 3.92; C5–C7 1.47, 1.62, 3.11


CC(/C=C/Cl)N=O → CC(/C=C/Cl)=[NH+]/[O-] ([1,2] hydrogen shift)

Reactant (Å):
C 0.74 -1.50 0.14
C -0.37 -0.46 0.08
C 0.13 0.91 -0.22
C -0.10 1.93 0.60
Cl 0.50 3.52 0.32
N -1.36 -0.98 -0.93
O -1.54 -0.26 -1.88
H 1.43 -1.26 0.94
H 0.32 -2.49 0.31
H 1.30 -1.52 -0.80
H -0.93 -0.47 1.01
H 0.71 1.06 -1.12
H -0.68 1.84 1.51

Transition state (Å), 175 kJ/mol above it:
C 0.88 -1.58 -0.02
C -0.08 -0.43 0.11
C 0.42 0.93 0.01
C -0.32 2.00 -0.33
Cl 0.40 3.56 -0.36
N -1.43 -0.79 0.04
O -2.29 0.11 -0.11
H 1.74 -1.44 0.64
H 0.38 -2.52 0.21
H 1.25 -1.62 -1.04
H -0.88 -0.91 1.15
H 1.47 1.06 0.24
H -1.36 1.96 -0.59

Product (Å), at -54 kJ/mol:
C 0.96 -1.50 0.21
C -0.02 -0.38 0.07
C 0.45 0.95 -0.22
C -0.31 2.05 -0.35
Cl 0.42 3.58 -0.68
N -1.30 -0.65 0.22
O -2.28 0.16 0.14
H 1.67 -1.30 1.01
H 0.45 -2.44 0.44
H 1.52 -1.64 -0.71
H -1.53 -1.62 0.42
H 1.52 1.06 -0.32
H -1.38 2.06 -0.27

Changing bonds at start, saddle and product (Å; atoms numbered as listed): C2–H11 1.09, 1.39, 1.99; N6–H11 2.06, 1.24, 1.02